Calculated reactions, lowest barriers found (gas phase, no zero-point energy; reactants and products apart; closed-shell steps only; machine-learned potential)

COCC/C=C/CCl

| product | barrier (kJ/mol) | reaction energy (kJ/mol) |
|---|---|---|
| C=C/C=C\COC.Cl | 240 ± 2 | 71 ± 2 |
| C=C/C=C/CCl.CO | 279 ± 2 | 55 ± 2 |
| C=C=CCCOC.Cl | 285 ± 9 | 123 ± 2 |
| ClCCC1CCOC1 | 370 ± 2 | -75 ± 2 |
| C=O.CC/C=C/CCl | 377 ± 9 | 37 ± 2 |

CC(=O)OC(=O)CC(C)C

| product | barrier (kJ/mol) | reaction energy (kJ/mol) |
|---|---|---|
| C=C=O.CC(C)CC(=O)O | 162 ± 2 | 107 ± 2 |
| CC(=O)O.CC(C)C=C=O | 165 ± 2 | 110 ± 2 |
| C=C(O)OC(C)=O.C=CC | 273 ± 2 | 176 ± 2 |
| CC(=O)CC(C)C.O=C=O | 310 ± 2 | -29 ± 2 |
| C=C(O)OC(=O)CC(C)C | 313 ± 2 | 86 ± 2 |
| CC(=O)O/C(O)=C/C(C)C | 328 ± 2 | 75 ± 2 |

C=CC(C)=O.S

| product | barrier (kJ/mol) | reaction energy (kJ/mol) |
|---|---|---|
| C/C(O)=C/CS | 90 ± 2 | -49 ± 2 |
| C=CC(C)(O)S | 150 ± 2 | -28 ± 2 |
| C/C(O)=C\CS | 192 ± 2 | -39 ± 2 |
| CC(=O)C(C)S | 196 ± 2 | -90 ± 2 |
| CC(=O)CCS | 207 ± 2 | -89 ± 2 |

C/C(N)=C(/C)N.C/N=C1\CCN1

| product | barrier (kJ/mol) | reaction energy (kJ/mol) |
|---|---|---|
| CC(=N)[C@@](C)(N)N(C)[C@@H]1CCN1 | 185 ± 4 | -32 ± 4 |

O=[N+]([O-])O/C=C/CO

| product | barrier (kJ/mol) | reaction energy (kJ/mol) |
|---|---|---|
| O=CC(CO)ON=O | 93 ± 9 | -152 ± 2 |
| O=C=CCO.O=NO | 205 ± 3 | -92 ± 2 |

S=NC#CC1CS1

| product | barrier (kJ/mol) | reaction energy (kJ/mol) |
|---|---|---|
| C1=C=NSSCC=1 | 115 ± 9 | -85 ± 9 |
| SN=C=C=C1CS1 | 208 ± 9 | -32 ± 9 |
| [S-]C1C#CN=[S+]C1 | 230 ± 9 | 173 ± 9 |

CC1(C)O[C@@H](S)S[C@@]1(C)Br

| product | barrier (kJ/mol) | reaction energy (kJ/mol) |
|---|---|---|
| CC(C)(O)C(C)(Br)SC=S | 172 ± 3 | 22 ± 3 |
| CC(S)(Br)C(C)(C)OC=S | 184 ± 3 | 46 ± 3 |
| C=C(Br)C(C)(C)OC(S)S | 292 ± 3 | 100 ± 3 |
| CC(C)(S)C(C)(Br)SC=O | 312 ± 3 | 6 ± 3 |

CC(=O)c1ccc(C#N)cc1

| product | barrier (kJ/mol) | reaction energy (kJ/mol) |
|---|---|---|
| C=C(O)c1ccc(C#N)cc1 | 283 ± 3 | 47 ± 3 |